Computed reactions and barriers (gas phase, no zero-point energy)

reactant: CC/C([NH2:1])=[N:2]\CCCl
product: CCC(=[NH:1])[NH:2]CCCl
bonds: broken N1-H3; formed N2-H3
reaction energy: -2.7 ± 0.6 kcal/mol
barrier: 46.4 ± 0.6 kcal/mol

---

reactant: CC[C:1]12CCO[N:2]=C1[O:3]2
product: CC[C:1]12CCO[N:2]1C2=[O:3]
bonds: broken C1-O3; formed C1-N2
reaction energy: -22.0 ± 0.6 kcal/mol
barrier: 8.1 ± 2.1 kcal/mol

reactant: CC[C:1]12[CH2:2]CON=[C:3]1[O:4]2
product: CC[C:1]([C:3]1=NOC[CH2:2]1)=[O:4]
bonds: broken C1-C2, C3-O4; formed C2-C3
reaction energy: -58.3 ± 0.6 kcal/mol
barrier: 52.1 ± 0.7 kcal/mol